Lowest calculated barriers found (gas phase, no zero-point energy; reactants and products apart; from a machine-learned potential)

C=CO.CC(OS(C)(=O)=O)c1ccc(Cl)cc1
→ C=S(=O)(OC(C)O)OC(C)c1ccc(Cl)cc1: barrier 51.0 ± 1.2 kcal/mol, energy change +23.1 ± 1.2 kcal/mol
→ C=S(=O)(OCCO)OC(C)c1ccc(Cl)cc1: barrier 68.1 ± 1.3 kcal/mol, energy change +36.2 ± 1.2 kcal/mol

* * *

CCOS(C)(=O)=O.O
→ CCOS(C)(=O)(O)O: barrier 44.2 ± 0.6 kcal/mol, energy change +38.5 ± 0.6 kcal/mol

* * *

CS(=O)(=O)OCC[N+](=O)[O-].O
→ CS(=O)(O)(O)OCC[N+](=O)[O-]: barrier 45.7 ± 0.8 kcal/mol, energy change +37.9 ± 0.8 kcal/mol
→ CS(=O)(=O)OCC[N+]([O-])(O)O: barrier 56.0 ± 0.8 kcal/mol, energy change +35.6 ± 0.8 kcal/mol
→ CS(=O)(=O)OCCO.O=NO: barrier 72.6 ± 0.8 kcal/mol, energy change +3.7 ± 0.8 kcal/mol